Calculated reaction energies (gas phase, electronic energies; reactants and products apart; closed-shell steps only; from a machine-learned potential, ±0.6 kcal/mol)

reaction, reaction energy (kcal/mol)
C[C@@H]1CC[C@](N)(F)C1=O >> CC1CC=C(N)C1=O.F  8.1
C[C@@H]1CC[C@](N)(F)C1=O >> CC1CCC(=N)C1=O.F  14.4
C[C@@H]1CC[C@](N)(F)C1=O >> C[C@@H]1CC[C@@]2(F)N[C@@]12O  25.8
C[C@@H]1CC[C@](N)(F)C1=O >> CC1=C(O)C(N)(F)CC1  7.9
C[C@@H]1CC[C@](N)(F)C1=O >> CC([C]O)CCC(=N)F  65.8
C[C@@H]1CC[C@](N)(F)C1=O >> CCCCC(=N)F.[C-]#[O+]  14.9
C1CC(C2CS2)=N1 >> C=NC(=C)C1CS1  -2.5
C1CC(C2CS2)=N1 >> S/C=C/C1=NCC1  0.2
C1CC(C2CS2)=N1 >> S/C=C\C1=NCC1  -4.0
C1CC(C2CS2)=N1 >> S=CCC1=NCC1  2.5
C1CC(C2CS2)=N1 >> C=C.N#CC1CS1  4.0
C1CC(C2CS2)=N1 >> C=C(S)C1=NCC1  1.8
C1CC(C2CS2)=N1 >> S=C/C=C1/CCN1  -10.3
C1CC(C2CS2)=N1 >> C1C/C(=C2/CS2)N1  13.7
C/C(S)=C\C(O)C#CCl >> CC(=S)[C@@H]1/C(=C/Cl)[C@H]1O  -8.6
C/C(S)=C\C(O)C#CCl >> CC(=S)[C@@H]1/C(=C/Cl)[C@@H]1O  -8.3
C/C(S)=C\C(O)C#CCl >> C/C(S)=C\C(O)=C\[C]Cl  5.4
O=C=C1CC1F.S[C@@]12CC[C@@H]1C2 >> O=C(S[C@@]12CC[C@@H]1C2)[C@@H]1C[C@H]1F  -47.4
O=C=C1CC1F.S[C@@]12CC[C@@H]1C2 >> O=C(S[C@@]12CC[C@@H]1C2)[C@H]1C[C@H]1F  -44.9
C[C@@]1(CCl)CCC[C@H]1N >> C[C@@]1(Cl)CCCC[C@H]1N  -8.9
C[C@@]1(CCl)CCC[C@H]1N >> CC1(CCl)C=CCC1.N  13.2
CC1=C(CS)C1(C)S >> C=C1C(C)=C1CS.S  25.8
CC1=C(CS)C1(C)S >> C/C=C(\CS)C(C)=S  -32.5
CC1=C(CS)C1(C)S >> C=C1C(=C)C1(C)S.S  22.1
CC1=C(CS)C1(C)S >> C.CC1=C(CS)C1=S  6.4